Computed reactant, transition state and product (gas phase, electronic energies; ±0.7 kcal/mol)

C[C@@H]1NCC(O)(O)[C@]1(S)Cl → C[C@@H]1NCC(=O)[C@]1(S)Cl.O (loss of water)

Reactant (Å):
C -1.89 1.50 -0.08
C -0.93 0.38 0.24
N -0.08 0.69 1.39
C 1.18 -0.07 1.30
C 1.12 -0.82 -0.03
O 2.35 -1.01 -0.66
O 0.58 -2.08 0.21
C 0.10 0.03 -0.84
S -0.57 -0.77 -2.31
Cl 0.94 1.50 -1.44
H -1.36 2.43 -0.20
H -2.45 1.27 -0.99
H -2.60 1.61 0.74
H -1.49 -0.55 0.39
H -0.57 0.50 2.26
H 1.31 -0.78 2.11
H 2.03 0.62 1.29
H 2.62 -0.17 -1.05
H 0.64 -2.56 -0.62
H -1.40 -1.58 -1.65

Transition state (Å), 44.5 kcal/mol above it:
C -1.86 1.69 -0.06
C -1.00 0.49 0.27
N -0.14 0.73 1.43
C 1.05 -0.15 1.36
C 0.86 -0.90 0.05
O 2.24 -1.20 -0.66
O 0.47 -2.16 0.08
C 0.00 0.07 -0.81
S -0.68 -0.70 -2.28
Cl 1.01 1.46 -1.33
H -1.25 2.57 -0.20
H -2.45 1.50 -0.95
H -2.55 1.88 0.77
H -1.63 -0.39 0.40
H -0.65 0.58 2.29
H 1.10 -0.87 2.17
H 1.96 0.45 1.34
H 2.23 -0.83 -1.56
H 1.66 -2.18 -0.59
H -0.82 -1.88 -1.66

Product (Å), at 3.3 kcal/mol:
C -1.79 1.89 -0.18
C -1.20 0.57 0.25
N -0.12 0.73 1.22
C 0.51 -0.58 1.37
C 0.39 -1.19 -0.01
O 3.56 -0.69 -0.04
O 0.89 -2.21 -0.41
C -0.52 -0.26 -0.84
S -1.68 -1.14 -1.87
Cl 0.64 0.73 -1.80
H -1.01 2.55 -0.56
H -2.54 1.75 -0.96
H -2.27 2.38 0.67
H -2.00 -0.08 0.63
H -0.47 1.09 2.10
H -0.00 -1.26 2.06
H 1.56 -0.50 1.65
H 3.20 -0.06 -0.68
H 3.15 -1.52 -0.28
H -0.77 -2.04 -2.29

Changing bonds at start, saddle and product (Å; atoms numbered as listed): C5–O6 1.39, 1.58, 3.21; O7–H19 0.96, 1.37, 2.37; O6–H19 2.31, 1.14, 0.96